Calculated barriers for different R in [R]C[Si](C)(C)Cl with methanethiol (gas phase, no zero-point energy; reactants and products apart; closed-shell steps only; lowest routes found; machine-learned potential, ±2 kJ/mol)

R = fluoro: CS.C[Si](C)(Cl)CF → CF.CS[Si](C)(C)Cl

| R | barrier (kJ/mol) | reaction energy (kJ/mol) |
|---|---|---|
| methyl | 213 | -70 |
| dimethylamino | 245 | -77 |
| propargyl | 223 | -70 |
| fluoro | 235 | -82 |
| bromo | 279 | -62 |